Calculated reactions (gas phase, electronic energies; relative to the pair in contact; ±4 kJ/mol)

C=[N+]([O-])[O-].O=C(Cl)CCc1ccccc1
- [CH2-][N+](=O)OC(=O)CCc1ccccc1.[Cl-]: barrier 16 kJ/mol
- C[N+](=O)[O-].O=C(Cl)C[CH-]c1ccccc1: barrier 130 kJ/mol
- C=C([O-])Cl.O=[N+]([O-])CCc1ccccc1: barrier 303 kJ/mol